Lowest calculated barriers found (electronic energies, gas phase; reactants and products apart; closed-shell steps only)

From C/C=C/OC(Cl)OC

| product | barrier (kcal/mol) | reaction energy (kcal/mol) | kind |
|---|---|---|---|
| C/C=C/OC=O.CCl | 63 ± 1 | -9 ± 1 | loss of chloromethane |
| CO[C@H](Cl)[C@@H](C)C=O | 70 ± 2 | -15 ± 1 | [1,3] shift of a group |
| CC(C)C=O.O=CCl | 75 ± 1 | -14 ± 1 |  |
| CC[C@H]1CO[C@H](Cl)O1 | 90 ± 1 | -23 ± 1 |  |
| C=CC.COC(=O)Cl | 92 ± 1 | -10 ± 1 | loss of propene |
| C.C/C=C/OC(=O)Cl | 94 ± 2 | -15 ± 1 | loss of methane |

From F[C@H]1CC[C@H]2CN21

| product | barrier (kcal/mol) | reaction energy (kcal/mol) | kind |
|---|---|---|---|
| C1=CN2CC2C1.F | 57 ± 1 | 16 ± 1 | loss of hydrogen fluoride |
| FC1CC[C-]2C[NH+]21 | 66 ± 1 | 52 ± 1 | [1,2] hydrogen shift |
| FC1CC=CCN1 | 78 ± 1 | -13 ± 1 |  |

From C[C@H](NN)[C@](C)(O)[SiH3]

| product | barrier (kcal/mol) | reaction energy (kcal/mol) | kind |
|---|---|---|---|
| C[C@H](NN)[C@H](C)[SiH2]O | 53 ± 1 | -40 ± 1 |  |
| C=C([SiH3])C(C)NN.O | 67 ± 1 | 14 ± 1 | loss of water |
| C/C([SiH3])=C(\C)NN.O | 74 ± 1 | 8 ± 1 | loss of water |
| C.CC(O)([SiH3])/C=N\N | 91 ± 2 | 13 ± 1 | loss of methane |
| C.CC(O)([SiH3])/C=N/N | 91 ± 2 | 10 ± 1 | loss of methane |
| CC(=O)[SiH3].CCNN | 98 ± 1 | 19 ± 1 |  |

From CC(=S)N1ON1C.O/N=C/CPO

| product | barrier (kcal/mol) | reaction energy (kcal/mol) | kind |
|---|---|---|---|
| CN1ON1C1(C)S[PH]1(O)C/C=N/O | 18 ± 1 | 1 ± 1 | [2+1] cycloaddition |
| CC(=S)OPC/C=N/O.CN1NO1 | 43 ± 1 | -2 ± 1 |  |

From NC(=O)COC(=O)OCC=O

| product | barrier (kcal/mol) | reaction energy (kcal/mol) | kind |
|---|---|---|---|
| N=C(O)COC(=O)OCC=O | 49 ± 1 | 12 ± 1 | [1,3] hydrogen shift |
| NC(=O)COC1(O)OC=CO1 | 49 ± 1 | 18 ± 1 |  |
| O=CCOC(=O)NC(=O)CO | 69 ± 1 | 6 ± 1 |  |
| N/C(O)=C\OC(=O)OCC=O | 69 ± 1 | 26 ± 1 | [1,3] hydrogen shift |
| NC(=O)COC(=O)O/C=C/O | 71 ± 1 | 10 ± 1 | [1,3] hydrogen shift |
| C=C=O.NC(=O)COC(=O)O | 74 ± 1 | 9 ± 1 | loss of ketene |
| COC(=O)OCC=O.N=C=O | 95 ± 1 | 16 ± 1 | loss of isocyanic acid |

From O=C(OCO)OCCCO

| product | barrier (kcal/mol) | reaction energy (kcal/mol) | kind |
|---|---|---|---|
| C=O.O=C(O)OCCCO | 25 ± 1 | 16 ± 1 | loss of formaldehyde |
| C=CCOC(=O)OCO.O | 72 ± 1 | 13 ± 1 | loss of water |
| C=CCO.O=C(O)OCO | 73 ± 1 | 16 ± 1 |  |

From CO[C@]12CSC[C@@H]1O2

| product | barrier (kcal/mol) | reaction energy (kcal/mol) | kind |
|---|---|---|---|
| COC1([O-])C[S+]2CC21 | 8 ± 1 | -16 ± 1 | [1,4] shift of a group |
| COC1CSCC1=O | 12 ± 1 | -78 ± 1 |  |

From C/C=C/SCO.C[Si]1(S)CCC1

| product | barrier (kcal/mol) | reaction energy (kcal/mol) | kind |
|---|---|---|---|
| CCC(SCO)S[Si]1(C)CCC1 | 29 ± 1 | -19 ± 1 | addition |
| C/C=C/[S+](CO)[Si](C)([S-])CCC | 34 ± 1 | -24 ± 1 |  |
| CC(CSCO)S[Si]1(C)CCC1 | 48 ± 1 | -19 ± 1 | addition |

From CC#CCOC(=O)OCc1ccncc1

| product | barrier (kcal/mol) | reaction energy (kcal/mol) | kind |
|---|---|---|---|
| CC1=C=COC(OCc2ccncc2)O1 | 99 ± 1 | 45 ± 1 |  |
| CC1=C=COC1(O)OCc1ccncc1 | 103 ± 1 | 53 ± 1 |  |

From O=C=NCC(F)Cl

| product | barrier (kcal/mol) | reaction energy (kcal/mol) | kind |
|---|---|---|---|
| Cl.O=C=N/C=C\F | 64 ± 1 | 19 ± 1 | loss of hydrogen chloride |
| Cl.O=C=N/C=C/F | 65 ± 1 | 20 ± 1 | loss of hydrogen chloride |
| F.O=C=N/C=C\Cl | 68 ± 1 | 11 ± 1 | loss of hydrogen fluoride |
| F.O=C=N/C=C/Cl | 70 ± 1 | 13 ± 1 | loss of hydrogen fluoride |
| O=C(Cl)N1CC1F | 73 ± 1 | 24 ± 1 |  |
| O=C(F)N1CC1Cl | 73 ± 1 | 18 ± 1 |  |
| C=C(F)Cl.N#CO | 75 ± 1 | 44 ± 1 |  |
| O=C(Cl)/N=C\CF | 75 ± 1 | 14 ± 1 |  |
| O=C=NC(Cl)CF | 85 ± 1 | 3 ± 1 |  |
| O=C/N=C/C(F)Cl | 90 ± 1 | 21 ± 1 | [1,3] hydrogen shift |
| OC1=NCC1(F)Cl | 102 ± 1 | 27 ± 1 |  |

From O=C(OCBr)OCc1ccco1

| product | barrier (kcal/mol) | reaction energy (kcal/mol) | kind |
|---|---|---|---|
| C=C1OC=CC1OC(=O)OCBr | 42 ± 1 | 16 ± 1 | [3,3] sigmatropic shift |
| O=C/C=C\C=C/OC(=O)OCBr | 85 ± 1 | 16 ± 1 |  |
| C=C=CC(=O)COC(=O)OCBr | 92 ± 1 | 29 ± 1 |  |
| O=CC=C=CCOC(=O)OCBr | 93 ± 1 | 33 ± 1 |  |
| O=CBr.O[C]OCc1ccco1 | 99 ± 1 | 61 ± 1 |  |

From C=CC[C@](N)(O)[C@H](C)F

| product | barrier (kcal/mol) | reaction energy (kcal/mol) | kind |
|---|---|---|---|
| C=CCC(=O)C(C)F.N | 39 ± 1 | 11 ± 1 | loss of ammonia |
| C=CC.CC(F)C(N)=O | 44 ± 1 | -2 ± 1 | loss of propene |
| C=CC.CC(F)C(=N)O | 54 ± 1 | 11 ± 1 | loss of propene |
| C=CCC(N)(O)C=C.F | 57 ± 1 | 18 ± 1 | loss of hydrogen fluoride |
| C=CCC(=N)C(C)F.O | 59 ± 1 | 14 ± 1 | loss of water |